Computed reactions, easiest found (electronic energies, gas phase; reactants and products apart; closed-shell steps only)

reaction, barrier, reaction energy (eV)
C=C1CCC(SC)O1 -> CS/C=C/CC(C)=O | 2.83 ± 0.09 | 0.01 ± 0.02
C=C1CCC(SC)O1 -> C=C(CCC=S)OC | 3.47 ± 0.02 | 0.83 ± 0.02
C=C1CCC(SC)O1 -> C=CCCC(=O)SC | 3.53 ± 0.03 | -0.27 ± 0.02
C=C1CCC(SC)O1 -> C#CCCC(O)SC | 3.96 ± 0.02 | 1.15 ± 0.02
C=C1CCC(SC)O1 -> C=C=CCC(O)SC | 4.05 ± 0.03 | 1.12 ± 0.02
C=C1CCC(SC)O1 -> CS[C@@H]1O[C@]2(C)C[C@H]12 | 4.08 ± 0.09 | 1.40 ± 0.02
C=CC#CC(=N)OC -> COC1=C=C=CCN1 | 2.63 ± 0.03 | 1.91 ± 0.03
C=CC#CC(=N)OC -> C=CC=C=C=N.C=O | 2.74 ± 0.02 | 1.27 ± 0.02
C=CC#CC(=N)OC -> CC=C=C1N=C1OC | 3.18 ± 0.03 | 1.59 ± 0.02
C=CC#CC(=N)OC -> C#CC=C.COC#N | 4.54 ± 0.02 | 1.24 ± 0.02
C=C(C)C(=C)OCCC -> C=C(C)C(C)=O.C=CC | 2.14 ± 0.02 | 0.21 ± 0.02
C=C(C)C(=C)OCCC -> C=C(C)C(=C)O.C=CC | 3.16 ± 0.02 | 0.69 ± 0.02
C=C(C)C(=C)OCCC -> C=C1CC1(C)OCCC | 3.35 ± 0.09 | 1.13 ± 0.02
C=C(C)C(=C)OCCC -> C=C1O[C@@H](CC)C[C@H]1C | 4.47 ± 0.02 | -0.76 ± 0.02
C=C(C)C(=C)OCCC -> C=CC(=C)C.CCC=O | 4.47 ± 0.02 | 0.40 ± 0.02
CC#CC.CCCC(N)=S -> C/C=C(\C)SC(=N)CCC | 1.38 ± 0.03 | -1.03 ± 0.03
CC#CC.CCCC(N)=S -> C=C=C(C)C(N)(S)CCC | 1.64 ± 0.03 | -0.02 ± 0.03
CC#CC.CCCC(N)=S -> CC#CCC(N)(S)CCC | 2.88 ± 0.03 | -0.13 ± 0.03
CC#CC.CCCC(N)=S -> CCC1(N)CC(C)=C(C)S1 | 3.41 ± 0.03 | -1.66 ± 0.03
CC(=N)C(C)(C)C#CF -> CC#N.CC(C)C#CF | 4.10 ± 0.03 | 0.20 ± 0.03
CC(=N)C(C)(C)C#CF -> C.CC(C)(C#N)C#CF | 4.33 ± 0.03 | 0.28 ± 0.03
CC1=C(C(C)(C)N=C=S)C1F -> CC(C)=C1[C@@H](F)[C@@]1(C)SC#N | 1.40 ± 0.03 | 0.10 ± 0.03
CC1=C(C(C)(C)N=C=S)C1F -> C=C(C)C1=C(C)C1F.N#CS | 1.89 ± 0.03 | 1.23 ± 0.03
CC1=C(C(C)(C)N=C=S)C1F -> C=C=C(CF)C(C)(C)N=C=S | 3.07 ± 0.04 | -0.25 ± 0.03
CC1=C(C(C)(C)N=C=S)C1F -> C[C@]1(N=C=S)[C@]2(C)[C@H](F)[C@]12C | 3.42 ± 0.09 | -0.07 ± 0.03
NC(O)(F)C(=O)CO -> F.NC(=O)C(=O)CO | 0.99 ± 0.02 | -0.15 ± 0.02
NC(O)(F)C(=O)CO -> N.O=C(F)C(=O)CO | 1.60 ± 0.02 | 0.52 ± 0.02
NC(O)(F)C(=O)CO -> N[C@@](O)(F)[C@H](O)C=O | 2.04 ± 0.02 | -0.02 ± 0.02
NC(O)(F)C(=O)CO -> OC[C@@]1(O)N[C@]1(O)F | 2.59 ± 0.02 | 1.21 ± 0.02
NC(O)(F)C(=O)CO -> N=C(F)C(=O)CO.O | 2.75 ± 0.03 | 0.78 ± 0.02
C=C(CN)B(C)NO -> C=CB(C)NO.C=N | 3.40 ± 0.09 | 0.95 ± 0.02
C=C(N)PC(C)(Cl)Cl -> C=C(N)/P=C(\C)Cl.Cl | 1.89 ± 0.03 | 0.64 ± 0.02
C=C(N)PC(C)(Cl)Cl -> C=C([NH3+])[P-]C(C)(Cl)Cl | 2.32 ± 0.02 | 1.46 ± 0.03
C=C(N)PC(C)(Cl)Cl -> C=C(N)PC(=C)Cl.Cl | 2.37 ± 0.02 | 0.70 ± 0.02
C=C(N)PC(C)(Cl)Cl -> C=C(Cl)Cl.CC(N)=P | 2.37 ± 0.02 | 0.99 ± 0.02
C=C(N)PC(C)(Cl)Cl -> C/C(N)=P\C(C)(Cl)Cl | 2.60 ± 0.02 | -0.09 ± 0.02
C=C(N)PC(C)(Cl)Cl -> CC(=N)PC(C)(Cl)Cl | 2.94 ± 0.02 | -0.08 ± 0.02
C=C(N)PC(C)(Cl)Cl -> C=C=N.CC(P)(Cl)Cl | 4.41 ± 0.02 | 1.40 ± 0.02
C=C(N)PC(C)(Cl)Cl -> C.C=C(N)P=C(Cl)Cl | 4.41 ± 0.02 | 1.02 ± 0.02
NNC1C=C1.O=C1C2CN12 -> N[NH+](C1C=C1)C1([O-])C2CN21 | 0.13 ± 0.03 | 0.05 ± 0.03
NNC1C=C1.O=C1C2CN12 -> NN[C@@H]1[C@@H]2OC3=NC[C@H]3[C@H]12 | 0.53 ± 0.03 | -2.27 ± 0.03
C[C@H]1[C@H](C)C(=O)[C@@H]1C -> C/C=C/C.CC=C=O | 2.37 ± 0.01 | 1.24 ± 0.02
C[C@H]1[C@H](C)C(=O)[C@@H]1C -> C=CC(C)/C(O)=C\C | 2.70 ± 0.01 | 0.62 ± 0.02
C=N[Si@@](C)(C#N)[C@H](C)N -> C[C@@H]1NCN[Si@@]1(C)C#N | 1.99 ± 0.03 | -0.50 ± 0.03
C=N[Si@@](C)(C#N)[C@H](C)N -> C=N[Si@](C)(N)[C@@H](C)C#N | 2.68 ± 0.03 | -0.90 ± 0.03
C=N[Si@@](C)(C#N)[C@H](C)N -> C=C[Si](C)(C#N)N=C.N | 3.12 ± 0.03 | 0.63 ± 0.03
C=N[Si@@](C)(C#N)[C@H](C)N -> C.C=N[Si](C)(C#N)C=N | 3.45 ± 0.09 | 0.89 ± 0.03
C=N[Si@@](C)(C#N)[C@H](C)N -> C[Si@@]1(C#N)NCC[C@@H]1N | 3.96 ± 0.03 | -0.69 ± 0.03